Computed reactions, easiest found (electronic energies, gas phase; reactants and products apart; machine-learned potential)

{"reactant": "C=C([SiH3])/C=C(\\C)C(C)=S", "reactions_kcal_mol": [{"product": "C=C(/C=C(\\C)[SiH3])C(C)=S", "reaction_energy": -0.9, "barrier": 34.8, "error": 0.6, "type": "[1,5] hydrogen shift"}, {"product": "C=C1[SiH2]C1/C(C)=C(/C)S", "reaction_energy": 20.3, "barrier": 41.7, "error": 0.7}, {"product": "CC(=S)C1C=C([SiH3])CC1", "reaction_energy": -15.7, "barrier": 75.8, "error": 2.1}]}
{"reactant": "N#CC1OC=C1O", "reactions_kcal_mol": [{"product": "N#C/C=C(\\O)C=O", "reaction_energy": -41.8, "barrier": 25.4, "error": 0.5, "type": "ring opening"}, {"product": "N=C=COC=C=O", "reaction_energy": 21.3, "barrier": 48.0, "error": 0.5}, {"product": "N#C[C-]1[O+]=CC1O", "reaction_energy": 40.6, "barrier": 60.4, "error": 2.1, "type": "[1,2] hydrogen shift"}, {"product": "N#CC1OCC1=O", "reaction_energy": -17.9, "barrier": 63.5, "error": 0.5}, {"product": "N#CCOC=C=O", "reaction_energy": -7.5, "barrier": 81.8, "error": 0.5}]}
{"reactant": "CC[C@](C)(Cl)C[C@H]1C=N1", "reactions_kcal_mol": [{"product": "CCC(C)(Cl)CCC#N", "reaction_energy": -44.0, "barrier": 44.0, "error": 2.1}]}
{"reactant": "BrC1=COPS1.N=C=C=CCl", "reactions_kcal_mol": [{"product": "N#C/C(=C/Cl)[C@H]1OPS[C@@H]1Br", "reaction_energy": -62.5, "barrier": 16.4, "error": 0.8, "type": "addition"}, {"product": "N#C/C(=C/Cl)C1(Br)COPS1", "reaction_energy": -57.4, "barrier": 21.0, "error": 0.8, "type": "addition"}, {"product": "N=C(C#CCl)C1(Br)COPS1", "reaction_energy": -25.3, "barrier": 34.5, "error": 0.8, "type": "addition"}]}
{"reactant": "C#N.C=CCCC(N)=O", "reactions_kcal_mol": [{"product": "C=CCCC(=N)OC=N", "reaction_energy": 8.1, "barrier": 29.3, "error": 0.6, "type": "addition"}, {"product": "N=CC/C=C/CC(N)=O", "reaction_energy": -8.5, "barrier": 36.2, "error": 0.7, "type": "addition"}, {"product": "C=NC/C=C\\CC(N)=O", "reaction_energy": -3.8, "barrier": 45.8, "error": 0.6, "type": "addition"}, {"product": "C=CCCC(=O)NC=N", "reaction_energy": -9.3, "barrier": 65.5, "error": 0.6, "type": "addition"}]}
{"reactant": "C=C1C(O)NCN1OC", "reactions_kcal_mol": [{"product": "C=C1C=NCN1OC.O", "reaction_energy": 4.8, "barrier": 50.6, "error": 0.7, "type": "loss of water"}, {"product": "C=NC(O)/C(C)=N/OC", "reaction_energy": -6.2, "barrier": 60.6, "error": 0.7}]}
{"reactant": "CC(C)/C=[O+]/c1ccccc1", "reactions_kcal_mol": [{"product": "C[CH+]CCOc1ccccc1", "reaction_energy": 27.4, "barrier": 41.0, "error": 0.5}]}
{"reactant": "C=CO.CC(=O)NO", "reactions_kcal_mol": [{"product": "CC(O)(CC=O)NO", "reaction_energy": -10.9, "barrier": 22.9, "error": 0.6, "type": "addition"}, {"product": "C/C(=N/O)OC(C)O", "reaction_energy": -15.0, "barrier": 31.4, "error": 0.6, "type": "addition"}, {"product": "CC(=O)NOC(C)O", "reaction_energy": -23.8, "barrier": 36.3, "error": 0.6, "type": "addition"}]}